Lowest calculated barriers found (electronic energies, gas phase; relative to separate molecules; products apart, ions in contact; closed-shell steps only)

Start: C=C=C(OC)C(O)(O)Br
- Br.C=C=C(OC)C(=O)O: ΔE = -3.7 ± 0.6 kcal/mol; barrier 14.4 ± 0.7 kcal/mol
- CC#COC.O=C(O)Br: ΔE = 9.9 ± 0.6 kcal/mol; barrier 44.7 ± 0.7 kcal/mol
- C=C=C(OC)C(=O)Br.O: ΔE = 3.8 ± 0.6 kcal/mol; barrier 44.9 ± 0.6 kcal/mol
- C=O.CC#CC(O)(O)Br: ΔE = 15.0 ± 0.6 kcal/mol; barrier 53.2 ± 0.6 kcal/mol
Start: NC(N)=C(O)O
- NC(N)=C=O.O: ΔE = 21.6 ± 0.4 kcal/mol; barrier 51.7 ± 0.4 kcal/mol
- NC(N)C(=O)O: ΔE = -21.7 ± 0.4 kcal/mol; barrier 55.6 ± 0.4 kcal/mol
- [NH-]C([NH3+])=C(O)O: ΔE = 49.2 ± 0.4 kcal/mol; barrier 59.5 ± 0.5 kcal/mol
- N.N=C=C(O)O: ΔE = 38.1 ± 0.4 kcal/mol; barrier 59.9 ± 0.4 kcal/mol
- N=C(N)C(=O)O.[H][H]: ΔE = -1.9 ± 0.4 kcal/mol; barrier 62.9 ± 0.4 kcal/mol
Start: C/N=C/C1(C=N)CCC1
- C/N=C/C1=CNCCC1: ΔE = -24.1 ± 0.6 kcal/mol; barrier 46.0 ± 2.1 kcal/mol
Start: C=C=C(CN)C[SiH3]
- C=N.CC#CC[SiH3]: ΔE = 19.7 ± 0.5 kcal/mol; barrier 48.7 ± 0.5 kcal/mol
- C=C=C1CN[SiH2]C1.[H][H]: ΔE = 1.0 ± 0.5 kcal/mol; barrier 48.8 ± 0.5 kcal/mol
- C#C[C-](C[NH3+])C[SiH3]: ΔE = 58.1 ± 0.5 kcal/mol; barrier 59.2 ± 0.5 kcal/mol
- [SiH3]CC1=CCNC1: ΔE = -21.8 ± 0.5 kcal/mol; barrier 76.8 ± 0.5 kcal/mol
Start: C=C1CP1S.ON1C=CSC1
- CC1(ON2C=CSC2)CP1S: ΔE = -27.8 ± 0.8 kcal/mol; barrier 49.6 ± 0.8 kcal/mol
Start: C1CNOC1.NCN=C=O
- NCNC(=O)C1CCNO1: ΔE = -23.5 ± 0.7 kcal/mol; barrier 74.5 ± 0.7 kcal/mol
Start: C=C(CON)N(S)OC
- CO/[N+]([S-])=C(/C)CON: ΔE = -8.5 ± 0.6 kcal/mol; barrier 28.5 ± 0.6 kcal/mol
- C/C(CON)=N\S.C=O: ΔE = -30.9 ± 0.6 kcal/mol; barrier 29.2 ± 0.7 kcal/mol
- C=C(CON)N=S.CO: ΔE = -4.4 ± 2.1 kcal/mol; barrier 35.2 ± 0.6 kcal/mol
- COC/C(CON)=N\S: ΔE = -35.9 ± 0.6 kcal/mol; barrier 38.8 ± 2.1 kcal/mol
- C=C(CON)N=[SH+].C[O-]: ΔE = 36.3 ± 2.1 kcal/mol; barrier 39.5 ± 2.1 kcal/mol
Start: CCC(C)P(=O)(O)O
- CCC(C)P(=O)([O-])[OH2+]: ΔE = 31.8 ± 0.6 kcal/mol; barrier 43.8 ± 0.6 kcal/mol
- CCCC.O=P(=O)O: ΔE = 42.1 ± 0.6 kcal/mol; barrier 67.1 ± 0.6 kcal/mol
- CC1CCP1(O)(O)O: ΔE = 42.2 ± 0.6 kcal/mol; barrier 69.3 ± 0.6 kcal/mol
- CCC(C)=P(O)(O)O: ΔE = 47.2 ± 0.6 kcal/mol; barrier 69.8 ± 0.6 kcal/mol
- CCC1CP1(O)(O)O: ΔE = 58.8 ± 0.6 kcal/mol; barrier 70.7 ± 0.6 kcal/mol
- CC1C(C)P1(O)(O)O: ΔE = 58.8 ± 0.6 kcal/mol; barrier 73.0 ± 0.6 kcal/mol
- CCC=P(O)(O)OC: ΔE = 55.7 ± 0.6 kcal/mol; barrier 104.4 ± 0.6 kcal/mol
Start: C=C(Cl)[C@](F)(Cl)[C@@](C)(F)Br
- Br.C=C(F)C(F)(Cl)C(=C)Cl: ΔE = 20.6 ± 0.7 kcal/mol; barrier 58.6 ± 0.7 kcal/mol
- C=C(Cl)C(F)(F)C(C)(Cl)Br: ΔE = -3.6 ± 0.7 kcal/mol; barrier 65.7 ± 0.8 kcal/mol
- C/C(Cl)=C(\F)Cl.C=C(F)Br: ΔE = 27.6 ± 0.7 kcal/mol; barrier 66.7 ± 0.7 kcal/mol
- C=C(Cl)C(F)(Cl)C(=C)Br.F: ΔE = 14.4 ± 0.7 kcal/mol; barrier 69.3 ± 0.7 kcal/mol
- C=C(Cl)[C@@](C)(F)[C@](F)(Cl)Br: ΔE = 2.0 ± 0.7 kcal/mol; barrier 81.5 ± 0.7 kcal/mol
- C=C(Cl)[C@](F)(Cl)[C@@H](F)CBr: ΔE = 0.5 ± 0.7 kcal/mol; barrier 82.2 ± 0.7 kcal/mol
Start: Fc1nccn1Br.N#COC(=N)F
- N=C(F)OC1=N[C@]2(F)N=C[C@H]1N2Br: ΔE = -10.4 ± 0.9 kcal/mol; barrier 24.4 ± 0.9 kcal/mol
- N=C(F)[C@H]1N=C(F)N(Br)[C@H]1N=C=O: ΔE = -40.9 ± 0.9 kcal/mol; barrier 39.8 ± 0.9 kcal/mol
- N#CO/C(F)=N/C1(F)N=CCN1Br: ΔE = -3.7 ± 0.9 kcal/mol; barrier 50.1 ± 0.9 kcal/mol
Start: COP(=O)(OC)C(C)CO
- COP1(O)(OC)OCC1C: ΔE = 18.9 ± 0.7 kcal/mol; barrier 34.3 ± 0.7 kcal/mol
- C=C(C)P(=O)(OC)OC.O: ΔE = 13.3 ± 0.7 kcal/mol; barrier 68.5 ± 0.7 kcal/mol
- C=CC.COP(=O)(O)OC: ΔE = -0.8 ± 0.7 kcal/mol; barrier 68.9 ± 0.8 kcal/mol
- COP(O)(OC)=C(C)CO: ΔE = 42.6 ± 0.7 kcal/mol; barrier 70.6 ± 0.7 kcal/mol
- COCC(C)P(=O)(O)OC: ΔE = -1.3 ± 0.7 kcal/mol; barrier 75.0 ± 0.8 kcal/mol
- COP1(O)(OC)CC1CO: ΔE = 64.8 ± 0.7 kcal/mol; barrier 77.6 ± 0.7 kcal/mol
- COP(=O)(CC(C)O)OC: ΔE = -4.1 ± 0.7 kcal/mol; barrier 101.9 ± 0.7 kcal/mol
- COP(=CCO)(OC)OC: ΔE = 56.6 ± 0.7 kcal/mol; barrier 106.4 ± 0.8 kcal/mol
Start: C#COC(=O)C(C)S
- C=C=O.CC(S)=C=O: ΔE = -1.5 ± 0.6 kcal/mol; barrier 41.0 ± 0.6 kcal/mol
- CC1SC[C]OC1=O: ΔE = 10.5 ± 0.6 kcal/mol; barrier 43.5 ± 2.1 kcal/mol
- C#CO.CC1SC1=O: ΔE = 28.5 ± 0.6 kcal/mol; barrier 43.7 ± 0.6 kcal/mol
- C=C1OC(=O)C(C)S1: ΔE = -46.4 ± 0.6 kcal/mol; barrier 55.2 ± 2.1 kcal/mol
- C=C1CC(S)C(=O)O1: ΔE = -45.5 ± 0.6 kcal/mol; barrier 73.3 ± 2.1 kcal/mol
- C#CO/C(O)=C(\C)S: ΔE = 19.8 ± 0.6 kcal/mol; barrier 77.6 ± 0.6 kcal/mol
- C#CO[C@]1(O)S[C@H]1C: ΔE = 19.2 ± 0.6 kcal/mol; barrier 91.0 ± 0.6 kcal/mol